Computed reactions, easiest found (electronic energies, gas phase; products apart; ±0.6 kcal/mol)

reaction, reaction energy, barrier (kcal/mol)
C=C(N)N(C)C(C)O >> C/N=C(/C)N.CC=O  +2  23
C=C(N)N(C)C(C)O >> C/N=C(\C)N.CC=O  +4  33
C=C(N)N(C)C(C)O >> C=C(N)NC.CC=O  +11  40
C=C(N)N(C)C(C)O >> C=C([NH-])[NH+](C)C(C)O  +30  48
C=C(N)N(C)C(C)O >> C/N=C(/C)N.C=CO  +11  52
C=C(N)N(C)C(C)O >> CC(=N)N(C)C(C)O  -10  54
C=C(N)N(C)C(C)O >> C/N=C(\C)N.C=CO  +13  55
C=C(N)N(C)C(C)O >> C.C=C(N)N(C)C=O  -3  78